Computed reactions, easiest found (gas phase, no zero-point energy; products apart; machine-learned potential)

CPOC(=O)Cl
→ CPCl.O=C=O: barrier 152 ± 2 kJ/mol, reaction energy -80 ± 2 kJ/mol  (loss of carbon dioxide)
→ C=P.O=C(O)Cl: barrier 190 ± 2 kJ/mol, reaction energy 141 ± 2 kJ/mol
→ CP=O.O=CCl: barrier 261 ± 2 kJ/mol, reaction energy 90 ± 2 kJ/mol

---

C=C(O)C=C(C)C
→ C=C(C)/C=C(\C)O: barrier 160 ± 1 kJ/mol, reaction energy 0 ± 1 kJ/mol  ([1,5] hydrogen shift)
→ CC(C)C1CC1=O: barrier 258 ± 1 kJ/mol, reaction energy 68 ± 1 kJ/mol
→ C=C1OC1C(C)C: barrier 297 ± 1 kJ/mol, reaction energy 96 ± 1 kJ/mol
→ CC1(C)CC(=O)C1: barrier 299 ± 9 kJ/mol, reaction energy -26 ± 1 kJ/mol
→ C=C=C=C(C)C.O: barrier 375 ± 1 kJ/mol, reaction energy 152 ± 1 kJ/mol  (loss of water)
→ CC1C=C(O)CC1: barrier 432 ± 9 kJ/mol, reaction energy -53 ± 1 kJ/mol

---

NCC/N=C(\Cl)C(N)N
→ Cl.NC(N)C1=NCCN1: barrier 93 ± 3 kJ/mol, reaction energy -14 ± 3 kJ/mol  (loss of hydrogen chloride)
→ Cl.N=C/C(N)=N/CCN: barrier 188 ± 3 kJ/mol, reaction energy 25 ± 3 kJ/mol  (loss of hydrogen chloride)
→ C=N.C=NC(Cl)C(N)N: barrier 231 ± 3 kJ/mol, reaction energy 124 ± 3 kJ/mol
→ N.N=C/C(Cl)=N/CCN: barrier 234 ± 3 kJ/mol, reaction energy 56 ± 3 kJ/mol  (loss of ammonia)
→ NCCN[C@]1(Cl)N[C@H]1N: barrier 264 ± 3 kJ/mol, reaction energy 73 ± 3 kJ/mol
→ NCCNC(Cl)=C(N)N: barrier 307 ± 3 kJ/mol, reaction energy -5 ± 3 kJ/mol  ([1,3] hydrogen shift)